Easiest reactions found, calculated (electronic energies, gas phase; products apart; closed-shell steps only)

C[C@]12C[C@H]1NCON2

| product | barrier (kcal/mol) | reaction energy (kcal/mol) |
|---|---|---|
| C=O.CC(=N)CC=N | 30.4 ± 0.6 | -25.0 ± 0.6 |
| CC(=N)C(C)NC=O | 48.7 ± 2.1 | -69.2 ± 0.6 |
| C=N[C@@H]1C[C@]1(C)NO | 65.4 ± 0.6 | +6.6 ± 0.6 |
| CC1=NOCNC1C | 78.5 ± 0.6 | -23.4 ± 0.6 |
| CC1=NOCNCC1 | 86.0 ± 0.6 | -20.0 ± 0.6 |

---

C[C@H]1ON[C@H](N)[C@]1(C)Br

| product | barrier (kcal/mol) | reaction energy (kcal/mol) |
|---|---|---|
| Br.CC1=C(C)C(N)NO1 | 47.4 ± 0.7 | +14.2 ± 0.7 |
| C[C@H]1ON=C[C@]1(C)Br.N | 56.1 ± 0.6 | +4.8 ± 0.6 |
| C[C@@H](ON)[C@@](C)(Br)C=N | 56.4 ± 0.6 | +12.6 ± 0.7 |
| CC1(C)[C@@H](N)NO[C@H]1Br | 58.4 ± 0.7 | -0.3 ± 0.6 |
| C=C[C@@](C)(Br)[C@@H](N)NO | 64.9 ± 0.6 | +13.0 ± 0.7 |
| C[C@@H](Br)[C@@H](C)ONC=N | 91.4 ± 0.6 | +9.7 ± 0.7 |

---

CN1CCC(=S)CN1C

| product | barrier (kcal/mol) | reaction energy (kcal/mol) |
|---|---|---|
| C=NN(C)CCC(=C)S | 48.0 ± 0.7 | +8.4 ± 0.6 |
| CN1CC=C(S)CN1C | 62.1 ± 0.6 | +1.9 ± 0.6 |
| C=NCCC(=S)CNC | 67.2 ± 0.6 | -7.7 ± 0.7 |
| C=NCC(=S)CCNC | 67.5 ± 0.6 | -5.8 ± 0.6 |
| CN1C2CC2([S-])C[NH+]1C | 69.9 ± 0.7 | +45.1 ± 0.6 |

---

CC(Br)(N=N)OCCl

| product | barrier (kcal/mol) | reaction energy (kcal/mol) |
|---|---|---|
| Br.CC1=NNC(Cl)O1 | 41.9 ± 0.6 | -17.1 ± 0.6 |
| CC1(Br)N=NCO1.Cl | 48.8 ± 0.6 | -9.0 ± 0.6 |
| N=NC(CBr)OCCl | 65.2 ± 0.6 | +4.4 ± 0.6 |
| CC(=O)N=N.ClCBr | 66.8 ± 0.6 | +6.6 ± 0.6 |
| C=C(Br)OCCl.N=N | 69.2 ± 0.6 | +31.5 ± 0.6 |